Lowest calculated barriers found (gas phase, electronic energies; products apart; from a machine-learned potential, ±0.6 kcal/mol)

{
 "reactant": "CC[C@H](Br)[C@](C)(O)CC",
 "reactions_kcal_mol": [
  {
   "product": "CC[C@@H](O)[C@@](C)(Br)CC",
   "barrier": 49.8,
   "reaction_energy": 1.0
  },
  {
   "product": "C=C(CC)C(Br)CC.O",
   "barrier": 67.3,
   "reaction_energy": 15.4,
   "type": "loss of water"
  },
  {
   "product": "CC/C(C)=C(\\Br)CC.O",
   "barrier": 74.3,
   "reaction_energy": 14.5,
   "type": "loss of water"
  },
  {
   "product": "CC.CCC(Br)C(C)=O",
   "barrier": 85.8,
   "reaction_energy": 11.0,
   "type": "loss of ethane"
  },
  {
   "product": "CCC(C)=O.CCCBr",
   "barrier": 89.4,
   "reaction_energy": 10.5
  }
 ]
}